Calculated reactions (gas phase, electronic energies; relative to separate molecules)

reaction, barrier (kJ/mol)
C=C(N)CC/N=C\O -> C=NC(O)CC(=C)N | 177 ± 2
C=C(N)CC/N=C\O -> N=C1CCNC(O)C1 | 210 ± 3
C=C(N)CC/N=C\O -> C=C(C)N.C=NC=O | 256 ± 2
C=C(N)CC/N=C\O -> C[C@]1(N)C[C@H]1/N=C\O | 280 ± 2
C=C(N)CC/N=C\O -> N=C1CCN(CO)C1 | 283 ± 2
C=C(N)CC/N=C\O -> O.[C-]#[N+]CCC(=C)N | 297 ± 2
C=C(N)CC/N=C\O -> C=C(N)C1CN1CO | 368 ± 9
CC(=C=O)SS.N=N/C=C\S -> C\C(SS)=C([O-])/[NH+]=N\C=C/S | 64 ± 3
CC(=C=O)SS.N=N/C=C\S -> C[C@](C=O)(SS)[C@H](C=S)N=N | 201 ± 9
CC1(C)SC1N -> CC(C)(S)C=N | 119 ± 2
CC1(C)SC1N -> CC(=S)C(C)N | 201 ± 2
CC1(C)SC1N -> CC(C)(N)C=S | 225 ± 2
CC1(C)SC1N -> CC(C)=C(N)S | 231 ± 9
CC1(C)SC1N -> C=C(C)C(N)S | 239 ± 2
CC1(C)SC1N -> C[C@H]1CS[C@H]1N | 346 ± 2
C#CCC([O-])(F)F -> [CH-]=C(F)CC(=O)F | 109 ± 2
C#CCC([O-])(F)F -> F.[C-]#CCC(=O)F | 133 ± 2
C#CCC([O-])(F)F -> O=C(F)C/[C-]=C\F | 133 ± 2